[R]C(=C)C with hydroxyborane: calculated barriers against R (electronic energies, gas phase; reactants and products apart; lowest routes found; ±2 kJ/mol)

R = dimethylphosphino: BO.C=C(C)P(C)C → C=C(CBO)P(C)C.[H][H]

| R | barrier relative to R = H (kJ/mol) | reaction energy (kJ/mol) |
|---|---|---|
| methoxymethyl | -5 | -2 |
| carboxy | -12 | 6 |
| dimethylphosphino | -8 | 4 |
| fluoro | -3 | 8 |
| H | 0 | 7 |
(R = H: 186 kJ/mol)